Calculated start, saddle point and product (electronic energies, gas phase; machine-learned potential, ±0.6 kcal/mol)

CC(C)(O)C(O)=C=C1CC1 → CC(C)(O)C(=O)C=C1CC1 ([1,3] hydrogen shift)

Start (Å)
C -2.3 -1.4 0.0
C -0.8 -1.4 0.1
C -0.1 -1.5 -1.2
O -0.4 -2.6 0.8
C -0.3 -0.3 0.9
O -0.7 -0.3 2.2
C 0.4 0.7 0.5
C 1.2 1.7 -0.0
C 1.2 3.0 -0.7
C 2.5 2.3 -0.3
H -2.7 -2.3 -0.5
H -2.8 -1.3 1.0
H -2.6 -0.5 -0.5
H 1.0 -1.6 -1.1
H -0.5 -2.4 -1.7
H -0.4 -0.6 -1.8
H -0.7 -2.5 1.7
H -0.3 0.4 2.7
H 1.0 3.9 -0.1
H 0.9 3.1 -1.7
H 3.1 1.8 -1.1
H 3.1 2.6 0.5

Saddle point (Å), 46 kcal/mol above the start
C -2.2 -0.5 0.2
C -0.9 -1.3 0.2
C -0.3 -1.4 -1.2
O -1.1 -2.6 0.7
C 0.1 -0.6 1.2
O -0.0 -0.8 2.4
C 1.2 0.4 1.0
C 1.4 1.3 0.1
C 0.9 2.1 -1.1
C 2.2 2.4 -0.3
H -2.9 -1.0 -0.5
H -2.6 -0.4 1.2
H -2.0 0.5 -0.2
H 0.7 -2.0 -1.1
H -0.9 -2.0 -1.8
H -0.1 -0.5 -1.6
H -1.2 -2.5 1.7
H 0.9 -0.1 2.5
H 0.1 2.8 -1.0
H 1.0 1.6 -2.1
H 3.2 2.1 -0.8
H 2.3 3.3 0.3

Product (Å), -25 kcal/mol from the start
C -1.9 -0.2 0.1
C -0.8 -1.3 0.3
C -0.2 -1.6 -1.1
O -1.5 -2.4 0.8
C 0.2 -0.8 1.3
O 0.3 -1.5 2.3
C 1.1 0.4 1.1
C 1.1 1.3 0.2
C 0.7 1.9 -1.1
C 1.8 2.5 -0.3
H -2.7 -0.6 -0.5
H -2.4 0.1 1.0
H -1.5 0.7 -0.4
H 0.6 -2.4 -0.9
H -0.9 -2.0 -1.7
H 0.3 -0.7 -1.5
H -1.0 -2.6 1.6
H 1.7 0.5 2.0
H -0.3 2.4 -1.1
H 1.0 1.4 -2.0
H 2.8 2.4 -0.6
H 1.6 3.4 0.3

Changing bonds at start, saddle and product (Å; atoms numbered as listed): O6–H18 0.96, 1.20, 2.45; C7–H18 2.41, 1.54, 1.08


CCC(CC)C(O)Cl → CCC(C=O)CC.Cl (loss of hydrogen chloride)

Start (Å)
C -1.9 -0.4 -1.4
C -1.0 0.4 -0.4
C 0.3 -0.3 0.1
C 1.0 0.6 1.1
C 0.2 0.9 2.4
C 1.2 -0.7 -1.0
O 0.7 -1.8 -1.7
Cl 1.6 0.7 -2.1
H -2.1 -1.4 -1.0
H -2.8 0.1 -1.5
H -1.4 -0.5 -2.3
H -1.6 0.6 0.5
H -0.8 1.4 -0.8
H -0.0 -1.2 0.6
H 1.9 0.1 1.4
H 1.3 1.6 0.7
H -0.1 -0.0 2.9
H 0.8 1.4 3.1
H -0.7 1.5 2.2
H 2.2 -0.9 -0.6
H 1.4 -2.0 -2.3

Saddle point (Å), 30 kcal/mol above the start
C -1.8 -0.2 -1.4
C -0.9 0.5 -0.4
C 0.2 -0.3 0.2
C 1.0 0.3 1.3
C 0.1 0.6 2.6
C 1.1 -0.7 -0.9
O 1.0 -1.8 -1.5
Cl 1.3 0.3 -3.3
H -2.2 -1.1 -1.0
H -2.6 0.4 -1.7
H -1.2 -0.4 -2.3
H -1.5 0.9 0.5
H -0.5 1.4 -0.8
H -0.2 -1.3 0.6
H 1.9 -0.3 1.6
H 1.4 1.3 1.0
H -0.3 -0.4 2.9
H 0.8 1.0 3.4
H -0.7 1.3 2.4
H 2.0 -0.0 -1.1
H 1.5 -1.6 -2.4

Product (Å), 3 kcal/mol from the start
C -2.0 0.1 -1.2
C -1.1 0.6 -0.1
C 0.1 -0.3 0.2
C 1.0 0.2 1.3
C 0.3 0.4 2.7
C 0.9 -0.5 -1.0
O 1.2 -1.6 -1.4
Cl 2.7 -0.8 -4.0
H -2.5 -0.9 -0.8
H -2.9 0.7 -1.4
H -1.5 -0.1 -2.1
H -1.7 0.8 0.8
H -0.7 1.6 -0.5
H -0.3 -1.3 0.5
H 1.8 -0.4 1.4
H 1.4 1.2 1.0
H -0.1 -0.6 3.0
H 1.0 0.7 3.4
H -0.5 1.1 2.6
H 1.2 0.4 -1.5
H 2.1 -1.3 -3.0

Changing bonds at start, saddle and product (Å; atoms numbered as listed): C6–Cl8 1.82, 2.61, 3.52; O7–H21 0.96, 1.00, 1.81; Cl8–H21 2.75, 2.14, 1.30


C=C=C1ON(C)CC1(C)N → C=CC(=O)C(C)(N)CN=C

Start (Å)
C 3.2 -0.0 0.8
C 2.0 0.3 0.5
C 0.8 0.5 0.1
O 0.2 1.8 0.1
N -1.2 1.6 0.1
C -1.6 1.4 1.5
C -1.4 0.5 -0.7
C -0.2 -0.5 -0.5
C 0.3 -1.1 -1.8
N -0.5 -1.5 0.5
H 4.0 0.1 0.1
H 3.5 -0.4 1.8
H -1.3 2.3 2.1
H -1.1 0.5 2.0
H -2.7 1.3 1.6
H -1.4 0.8 -1.7
H -2.4 -0.0 -0.5
H 1.2 -1.7 -1.6
H 0.6 -0.3 -2.5
H -0.5 -1.7 -2.3
H -1.1 -2.2 0.1
H 0.3 -1.9 0.8

Saddle point (Å), 30 kcal/mol above the start
C 2.6 -0.2 1.7
C 1.6 0.2 1.0
C 0.9 0.6 -0.2
O 0.9 1.7 -0.6
N -1.4 1.7 0.1
C -1.2 1.4 1.5
C -1.4 0.5 -0.7
C -0.2 -0.4 -0.7
C 0.2 -0.8 -2.1
N -0.4 -1.5 0.2
H 3.6 -0.5 1.3
H 2.5 -0.2 2.8
H -1.3 2.2 2.1
H -0.1 1.0 1.6
H -1.8 0.5 1.8
H -1.6 0.8 -1.7
H -2.3 -0.1 -0.4
H 1.1 -1.5 -2.1
H 0.4 0.1 -2.7
H -0.6 -1.3 -2.6
H -1.1 -2.1 -0.1
H 0.5 -2.0 0.3

Product (Å), -49 kcal/mol from the start
C 2.9 1.0 1.3
C 1.7 0.5 1.1
C 1.2 0.4 -0.3
O 1.7 0.9 -1.2
N -1.3 1.2 0.7
C -2.3 1.0 1.4
C -1.3 0.4 -0.5
C -0.1 -0.5 -0.6
C 0.0 -1.1 -2.0
N -0.2 -1.5 0.5
H 3.5 1.4 0.5
H 3.3 1.1 2.3
H -2.4 1.6 2.4
H 1.0 0.1 1.9
H -3.2 0.4 1.2
H -1.2 1.1 -1.4
H -2.2 -0.2 -0.7
H 0.9 -1.8 -2.0
H 0.2 -0.3 -2.7
H -0.9 -1.7 -2.2
H -1.1 -2.0 0.3
H 0.6 -2.1 0.5

Changing bonds at start, saddle and product (Å; atoms numbered as listed): O4–N5 1.45, 2.38, 3.62; C6–H14 1.09, 1.14, 3.52; C2–H14 3.46, 2.05, 1.08